Computed reactions, easiest found (gas phase, electronic energies; relative to separate molecules; ±0.03 eV)

{"reactant": "O=C1CNNS1.[OH+]=C1[BH-]2OC21", "reactions_ev": [{"product": "O=C1BO[C@@H]1[C@@]1(O)CNNS1", "barrier": 0.78, "reaction_energy": -1.42}, {"product": "O=C(CNNS)/[O+]=C1\\[BH-]2OC21", "barrier": 1.89, "reaction_energy": -0.23}]}